Computed reactant, transition state and product (electronic energies, gas phase; ±3 kJ/mol)

C=C(C)N(C#COC)CC → CC[N+]1=C(C)CC(OC)=[C-]1 (ring closure (ring of 5))

23
reactant, positions in Å
C 2.065 -0.877 0.647
C 0.787 -1.270 0.581
C 0.367 -2.667 0.927
N -0.261 -0.387 0.248
C 0.047 0.901 -0.033
C 0.293 2.046 -0.318
O 0.560 3.299 -0.586
C 0.172 4.198 0.465
C -1.461 -0.894 -0.423
C -1.235 -1.190 -1.895
H 2.363 0.127 0.393
H 2.818 -1.575 0.979
H 1.232 -3.224 1.276
H -0.050 -3.193 0.068
H -0.386 -2.664 1.715
H -0.904 4.145 0.617
H 0.692 3.939 1.385
H 0.459 5.190 0.133
H -1.801 -1.783 0.106
H -2.229 -0.133 -0.302
H -0.470 -1.955 -2.026
H -2.155 -1.540 -2.362
H -0.905 -0.289 -2.412

23
transition state, 109 kJ/mol above the reactant
C 1.675 -0.129 0.685
C 0.529 -0.888 0.512
C 0.495 -2.379 0.643
N -0.558 -0.218 0.051
C -0.372 1.078 -0.358
C 0.885 1.442 -0.489
O 1.579 2.554 -0.442
C 1.083 3.529 0.486
C -1.817 -0.886 -0.284
C -1.886 -1.206 -1.766
H 1.610 0.785 1.266
H 2.623 -0.642 0.770
H 1.509 -2.747 0.774
H 0.056 -2.866 -0.226
H -0.077 -2.678 1.522
H 0.019 3.677 0.315
H 1.246 3.177 1.506
H 1.645 4.441 0.309
H -1.911 -1.784 0.323
H -2.620 -0.210 -0.004
H -1.098 -1.900 -2.056
H -2.849 -1.654 -2.011
H -1.767 -0.293 -2.344

23
product, -36 kJ/mol relative to the reactant
C 1.718 -0.019 0.490
C 0.589 -0.985 0.463
C 0.655 -2.455 0.697
N -0.488 -0.301 0.198
C -0.338 1.138 -0.010
C 1.005 1.261 0.181
O 1.761 2.382 0.128
C 1.018 3.554 -0.181
C -1.816 -0.883 0.063
C -2.182 -1.021 -1.404
H 2.208 -0.020 1.467
H 2.474 -0.281 -0.254
H 1.687 -2.756 0.855
H 0.263 -3.013 -0.153
H 0.080 -2.742 1.578
H 0.537 3.453 -1.154
H 0.243 3.721 0.566
H 1.735 4.370 -0.186
H -1.838 -1.845 0.573
H -2.493 -0.195 0.561
H -1.506 -1.711 -1.910
H -3.198 -1.400 -1.500
H -2.115 -0.048 -1.885

Changing bonds at start, saddle and product (Å; atoms numbered as listed): C1–C6 3.55, 2.11, 1.50


C=NC1=CCC[C@H]1[C@H](O)CN → NC[C@@H](O)[C@@H]1CC[C@@H]2CN=C21 (ring closure (ring of 4))

25
reactant, positions in Å
C -2.116 -0.237 2.172
N -1.382 0.710 1.741
C -0.122 0.382 1.202
C 0.764 -0.508 1.661
C 1.993 -0.561 0.801
C 1.835 0.654 -0.136
C 0.368 1.125 -0.014
C -0.535 0.907 -1.236
O -1.739 1.653 -1.087
C -0.893 -0.542 -1.543
N 0.273 -1.298 -2.001
H -3.068 0.006 2.628
H -1.824 -1.287 2.100
H 0.619 -1.113 2.546
H 2.911 -0.507 1.389
H 2.019 -1.494 0.234
H 2.102 0.409 -1.160
H 2.488 1.459 0.200
H 0.327 2.200 0.174
H -0.030 1.330 -2.110
H -1.983 1.637 -0.155
H -1.273 -1.019 -0.638
H -1.714 -0.514 -2.265
H 0.558 -0.963 -2.914
H 0.026 -2.271 -2.125

25
transition state, 166 kJ/mol above the reactant
C -1.579 -0.605 2.135
N -1.573 0.656 1.566
C -0.315 0.657 1.162
C 0.477 -0.287 1.862
C 1.612 -0.705 0.959
C 1.750 0.530 0.025
C 0.363 1.228 -0.046
C -0.495 1.012 -1.301
O -1.687 1.765 -1.167
C -0.847 -0.439 -1.628
N 0.310 -1.181 -2.129
H -2.119 -0.775 3.064
H -1.501 -1.459 1.476
H 0.585 -0.192 2.933
H 2.538 -0.928 1.484
H 1.341 -1.575 0.359
H 2.111 0.240 -0.958
H 2.463 1.225 0.465
H 0.473 2.309 0.050
H 0.031 1.436 -2.160
H -2.077 1.543 -0.310
H -1.212 -0.938 -0.728
H -1.683 -0.400 -2.332
H 0.584 -0.812 -3.032
H 0.056 -2.148 -2.288

25
product, +55 kJ/mol relative to the reactant
C -1.137 -0.758 2.310
N -1.646 0.261 1.326
C -0.431 0.668 1.150
C 0.314 -0.251 2.052
C 1.265 -0.861 1.014
C 1.636 0.366 0.138
C 0.340 1.227 -0.004
C -0.465 1.125 -1.308
O -1.672 1.854 -1.144
C -0.786 -0.283 -1.807
N 0.391 -0.944 -2.377
H -1.529 -0.632 3.318
H -1.335 -1.767 1.952
H 0.832 0.176 2.908
H 2.142 -1.347 1.435
H 0.731 -1.592 0.402
H 2.038 0.066 -0.825
H 2.387 0.958 0.663
H 0.565 2.285 0.143
H 0.087 1.643 -2.097
H -2.162 1.426 -0.428
H -1.162 -0.890 -0.983
H -1.609 -0.168 -2.519
H 0.639 -0.501 -3.252
H 0.169 -1.904 -2.601

Bond lengths, start to saddle to product (Å; atoms in order): C1–C4 2.94, 2.10, 1.56